Calculated reaction energies (electronic energies, gas phase; from a machine-learned potential, ±0.5 kcal/mol)

reactant: O=CCN([C:1]#[O+])[BH3-:2]
product: O=CCN([CH:1]=O)[BH2:2]
bonds: broken B2–H3; formed C1–H3
reaction energy: -39.2 kcal/mol

reactant: [BH3-]N([CH2:1][CH:3]=[O:4])[C:2]#[O+]
product: [BH3-][N+]1=[CH:1][CH2:3][O:4][C:2]1=O
bonds: broken C1–H5; formed C2–O4, C3–H5
reaction energy: -17.4 kcal/mol

reactant: [BH3-][N:2]([CH2:1]C=[O:4])[C:3]#[O+]
product: [BH3-][NH+:2]1[CH:1]=C[O:4][C:3]1=O
bonds: broken C1–H5; formed N2–H5, C3–O4
reaction energy: -8.9 kcal/mol

reactant: [O+]#CN(C[CH:1]=[O:2])[BH3-:3]
product: [O+]#CN1C[CH:1]([OH:2])[BH2-:3]1
bonds: broken B3–H4; formed C1–B3, O2–H4
reaction energy: -4.1 kcal/mol